Computed activation energies (gas phase, no zero-point energy; relative to separate molecules; closed-shell steps only; from a machine-learned potential)

# C=C1N=C(N=O)C2=CN12

| product | barrier (kJ/mol) | kind |
|---|---|---|
| CC1=N/C(=N/[O-])C2=C=[N+]21 | 278 ± 9 | [1,4] hydrogen shift |

* * *

# C[C-]1C2O[S+]12.NC#CNCO

| product | barrier (kJ/mol) | kind |
|---|---|---|
| C[C@@H]1SO[C@H]1C(N)=C=NCO | 112 ± 3 |  |

* * *

# ClC/C=C/Cc1ccccc1.S

| product | barrier (kJ/mol) | kind |
|---|---|---|
| SC(CCCl)Cc1ccccc1 | 204 ± 4 | addition |
| SC(CCl)CCc1ccccc1 | 214 ± 4 | addition |
| SC1C=CC=C(C/C=C/CCl)C1 | 234 ± 4 | addition |
| SC1CC=CC=C1C/C=C/CCl | 240 ± 4 | addition |
| SC1C=CC(C/C=C/CCl)=CC1 | 241 ± 4 | addition |
| SC1(C/C=C/CCl)C=CC=CC1 | 241 ± 4 | addition |
| SC1C=C(C/C=C/CCl)C=CC1 | 249 ± 9 | addition |
| S[C@@H]1C=CC=C[C@H]1C/C=C/CCl | 260 ± 4 | addition |

* * *

# C#N.ClC/C=C/C1CC1

| product | barrier (kJ/mol) | kind |
|---|---|---|
| N=CC(/C=C\Cl)C1CC1 | 167 ± 3 | addition |
| N=CC(C=C1CC1)CCl | 175 ± 3 | addition |
| C=NC(C=C1CC1)CCl | 212 ± 3 | addition |

* * *

# C=C1OCOC(F)C1=C

| product | barrier (kJ/mol) | kind |
|---|---|---|
| FC1OCOC2=C1CC2 | 174 ± 3 | ring closure (ring of 4) |
| C=C(OC=O)/C(C)=C\F | 256 ± 3 |  |
| C=C1OCO[C@@H]2C[C@]12F | 260 ± 3 |  |
| C=C(OC=O)/C(C)=C/F | 265 ± 3 |  |
| C=C1C(=O)CCOC1F | 341 ± 9 | [1,3] shift of a group |

* * *

# O=C(O)C/C=C/CCl

| product | barrier (kJ/mol) | kind |
|---|---|---|
| C=CCCCl.O=C=O | 192 ± 2 | loss of carbon dioxide |
| C=C/C=C/C(=O)O.Cl | 239 ± 2 | loss of hydrogen chloride |
| OC1(O)CC1/C=C/Cl | 284 ± 2 |  |
| OC(O)=C/C=C/CCl | 316 ± 2 | [1,3] hydrogen shift |
| C/C=C/CCl.O=C=O | 317 ± 2 | loss of carbon dioxide |
| O=C1CCC(CCl)O1 | 319 ± 2 |  |
| O.O=C=C/C=C/CCl | 324 ± 2 | loss of water |
| OC1(O)CC1/C=C\Cl | 328 ± 3 |  |
| O[C@@H]1C=C[C@H](CCl)O1 | 346 ± 2 |  |

* * *

# CC(=O)C/C=C\CCl.CCO

| product | barrier (kJ/mol) | kind |
|---|---|---|
| CCOC(C)(O)C/C=C\CCl | 140 ± 3 | addition |
| CC[C@@H](CCl)[C@H](O)CC(C)=O | 334 ± 3 |  |

* * *

# C=C1CC(F)(Br)C(=C)[SiH2]1

| product | barrier (kJ/mol) | kind |
|---|---|---|
| Br.C=C1C=C(F)C(=C)[SiH2]1 | 180 ± 3 | loss of hydrogen bromide |
| C=C=C(Br)CC(=C)[SiH2]F | 201 ± 3 |  |
| C=C=C(F)CC(=C)[SiH2]Br | 221 ± 3 |  |
| C=C1C=C(Br)C(=C)[SiH2]1.F | 250 ± 3 | loss of hydrogen fluoride |
| C=C1C[C@@](F)(Br)[C@@H]2C[Si@H]12 | 293 ± 9 |  |
| C=C1[Si@@H]2C[C@@H]2C[C@@]1(F)Br | 304 ± 9 |  |

* * *

# CC/C(N)=C(\N)[SiH2]C1ONS1

| product | barrier (kJ/mol) | kind |
|---|---|---|
| CC/C(N)=C(\N)[SiH2]/S(#[NH+])=C/[O-] | 110 ± 9 |  |
| CC/C(N)=C(\N)[SiH2]C([O-])[S+]=N | 111 ± 9 | ring opening |
| CC/C(N)=C(\N)[SiH2]C=O.N=S | 133 ± 3 | retro-[2+2] cycloaddition |

* * *

# C=COC.C[Si](C)(C)/C=C/CCl

| product | barrier (kJ/mol) | kind |
|---|---|---|
| COCCC(/C=C/Cl)[Si](C)(C)C | 167 ± 4 | addition |
| C=C[C@@H]([C@@H](CCl)OC)[Si](C)(C)C | 266 ± 4 |  |

* * *

# C=C(O)/C(S)=C(/C)CF

| product | barrier (kJ/mol) | kind |
|---|---|---|
| C/C(CF)=C1\SC1(C)O | 152 ± 3 |  |
| CC1(CF)CC(O)=C1S | 155 ± 3 | ring closure (ring of 4) |
| C/C(O)=C(S)\C(C)=C\F | 160 ± 3 | [1,5] hydrogen shift |
| C=C([O-])C(=[SH+])C(C)CF | 196 ± 3 | [1,4] hydrogen shift |
| CC(=O)/C(S)=C(/C)CF | 234 ± 3 | [1,3] hydrogen shift |
| C=C(C)/C(S)=C(/O)CF | 235 ± 3 | [1,5] shift of a group |
| C=C(C)C(=S)C(=C)O.F | 251 ± 3 | loss of hydrogen fluoride |

* * *

# CC(C)[C@@H](S)[C@@H](S)OC#CF

| product | barrier (kJ/mol) | kind |
|---|---|---|
| CC(C)C(S)C=S.O=C=CF | 114 ± 3 |  |
| CC(C)[C@H]1S[C@H](F)[C]O[C@@H]1S | 139 ± 9 |  |